Isomers by computed energy, kcal/mol (electronic energies, gas phase; best shapes found; machine-learned potential)

CB1CC(CN)=CO1 < CBCC1CNC1=O < CBCC(=C=O)CN < C[BH-]1CC2(C=O)C[NH+]12
0.0, 35.2 ± 0.6, 50.8 ± 0.6, 52.9 ± 0.6

C[C@@H]1CS[C@](O)(S)[C@H]1C < C[C@H](CS)[C@H](C)C(=O)S < CCC(C)CSC(O)=S
0.0, 2.5 ± 0.6, 4.5 ± 0.6

C=C([SiH3])C=N < N=C=CC[SiH3] < [SiH3]CC1=CN1
0.0, 10.0 ± 0.4, 55.9 ± 0.4

C=C1OCCS1 < C#COCCS < [C]1CSCCO1
0.0, 43.7 ± 0.4, 50.1 ± 0.4

CC1=C(C)C(C=O)C1 < CC1=C(C)/C(=C/O)C1 < C=C1CC(CO)=C1C < CC1=C(C)C(CO)=C1
0.0, 7.9 ± 0.3, 13.1 ± 0.3, 45.3 ± 0.3

CCC(C)N=C=O < CC1CCC(=N)O1 < CCC(C)OC#N
0.0, 4.4 ± 0.5, 23.2 ± 0.5

C[C@@H]1C(=O)CO[Si@H]1C < CC1=C(O)CO[SiH]1C < CO[SiH](C)C(C)=C=O
0.0, 4.0 ± 0.6, 11.6 ± 0.6

C[Si@@H]1OC=C[C@@H]2C[C@H]21 < C[Si@@H]1OC=C[C@H]2C[C@@H]21 < C[SiH2]C1C/C1=C/C=O < C[SiH2]O/C=C\C1=CC1
0.0, 0.5 ± 0.6, 27.6 ± 0.6, 29.9 ± 0.6

CC(C)[C@@]1(Cl)N=CC[C@H]1C < [C-]#[N+]C(Cl)(C(C)C)C(C)C < C=CNC(Cl)(C=C)C(C)C
0.0, 20.5 ± 0.7, 21.5 ± 0.7

CCC(=O)C/C=N\C(C)=O < CCC1(C(C)=O)CC=NO1 < C=C(O)C1(CC)CC=NO1 < CCC1=C(C)OC(N=O)C1 < CCC(/C=C\N=O)C(C)=O < CC/C(=C\CN=O)C(C)=O
0.0, 28.3 ± 0.7, 39.4 ± 0.7, 54.6 ± 0.7, 56.0 ± 2.1, 56.8 ± 0.7